Computed reactant, transition state and product (electronic energies, gas phase; machine-learned potential, ±5 kJ/mol)

C[C@@H](F)[C@]1(C)C=N1 → C[C@@H](F)[C@@H](C)C#N

Reactant (Å):
C -1.1 1.4 0.5
C 0.3 1.0 0.2
F 1.0 1.0 1.5
C 0.5 -0.4 -0.4
C -0.3 -1.5 0.3
C 1.5 -0.7 -1.3
N 0.5 -0.4 -1.9
H -1.7 1.4 -0.4
H -1.6 0.7 1.2
H -1.1 2.4 0.9
H 0.8 1.7 -0.4
H -0.1 -1.5 1.4
H -1.4 -1.4 0.2
H 0.0 -2.5 -0.1
H 2.5 -0.9 -1.5

Transition state (Å), 184 kJ/mol above it:
C -1.0 1.5 0.6
C 0.3 0.9 0.2
F 1.1 0.8 1.4
C 0.1 -0.4 -0.4
C -0.3 -1.6 0.4
C 1.0 -0.7 -1.6
N 1.1 -1.0 -2.8
H -1.6 1.7 -0.3
H -1.6 0.9 1.2
H -0.9 2.5 1.1
H 0.9 1.6 -0.5
H 0.3 -1.6 1.4
H -1.3 -1.5 0.6
H -0.1 -2.5 -0.1
H 2.0 -0.7 -1.1

Product (Å), at -176 kJ/mol:
C -0.9 1.4 0.3
C 0.5 0.9 0.2
F 1.0 0.9 1.5
C 0.7 -0.5 -0.3
C -0.1 -1.6 0.5
C 0.4 -0.5 -1.7
N 0.1 -0.5 -2.8
H -1.3 1.4 -0.7
H -1.5 0.8 0.9
H -0.9 2.4 0.6
H 1.2 1.6 -0.3
H 0.1 -1.5 1.5
H -1.2 -1.4 0.3
H 0.2 -2.6 0.2
H 1.8 -0.7 -0.2

Changing bonds at start, saddle and product (Å; atoms numbered as listed): C4-N7 1.54, 2.62, 2.62; C6-H15 1.08, 1.12, 2.07; C4-H15 2.45, 1.97, 1.09